Loss of ethylene: 12 computed examples (gas phase, no zero-point energy; products apart; closed-shell steps only; machine-learned potential)

(reaction energy; kJ/mol)
- CCC1(C)CC(SN)=N1 → C=C.CC1=NC(SN)C1: 133 ± 3
- CCC(C=O)[SiH2]O → C=C.O/C=C/[SiH2]O: 131 ± 2
- C=CC(CC)COC → C/C=C\COC.C=C: 112 ± 1
- CC[C@@](C)(Br)[C@H](C)CNC → C=C.CNC[C@@H](C)[C@H](C)Br: 111 ± 3
- CCP(C(N)=S)C1=CC1 → C=C.N/C(S)=P/C1=CC1: 177 ± 3
- CCN(CS)N=O → C=C.O/N=N/CS: 107 ± 2
- C=CC(/C=C(\F)BN)CC → C/C=C/C=C(\F)BN.C=C: 105 ± 3
- C=C=C(CC)/C(C)=C/C → C=C.CC#C/C(C)=C/C: 103 ± 2
- CC[C@@H]1C[C@@H](F)O/C1=N\O → C=C.ONC1=CCC(F)O1: 181 ± 3
- C=NC(C)NCC → C=C.C=NC(C)N: 79 ± 2
- C#CC(F)(CC)N=N → C#C/C(F)=N/N.C=C: 73 ± 2
- CCCCC(P)CC → C=C.CCC(P)CC: 108 ± 2